Calculated reaction energies (gas phase, no zero-point energy; reactants and products apart; closed-shell steps only; machine-learned potential, ±0.8 kcal/mol)

reaction, reaction energy (kcal/mol)
CNC.O=C=NCC(F)(F)F>>CN(C)/C(O)=N\CC(F)(F)F,-9.4
CNC.O=C=NCC(F)(F)F>>CN(C)C(F)(F)CN=C=O.F,-7.4
CNC.O=C=NCC(F)(F)F>>CNCC(=O)NCC(F)(F)F,-24.6
CNC.O=C=NCC(F)(F)F>>CNC/C(O)=N\CC(F)(F)F,-7.3
CC(C)(C)CN=C=O.CN(C)C>>CC(C)(C)C.CN(C)CN=C=O,-3.4
CC(C)(C)CN=C=O.CN(C)C>>CN(C)C/C(O)=N/CC(C)(C)C,-7.2
C[B-](P)(OC=S)[N+]1(O)C=CC1>>C[B-]1(P)OC(S)O[N+]12C=CC2,2.1
C[B-](P)(OC=S)[N+]1(O)C=CC1>>CB(OC=S)N1C=CC1.OP,-47.1
C[B-](P)(OC=S)[N+]1(O)C=CC1>>C[N+]1([B-](O)(P)OC=S)C=CC1,-59.3
CP(C)CN=C=O.NO>>CP(C)C/N=C(/O)ON,-0.9
CP(C)CN=C=O.NO>>C.CP(CN=C=O)ON,-11.6
O[C@]12NO[C@H]1CCO2>>NOC1CCOC1=O,-19.3
O[C@]12NO[C@H]1CCO2>>N=C(O)OCCC=O,-45.5
O[C@]12NO[C@H]1CCO2>>O=C1NOC1CCO,-0.7
O[C@]12NO[C@H]1CCO2>>C1CC2ON=C2O1.O,35.0
O[C@]12NO[C@H]1CCO2>>O=C1NOCCCO1,-20.3
C=CC=C.O=C=NCC1CCC1>>C=CCCC(=O)/N=C/C1CCC1,-12.2
C=CC=C.O=C=NCC1CCC1>>C=C=CCN(C=O)CC1CCC1,4.3